Calculated reactions (gas phase, electronic energies; relative to separate molecules; closed-shell steps only)

Start: CN=C(O)O.NC12O[S+]1[C-]2Cl

| product | barrier (kJ/mol) |
|---|---|
| CNC(O)(O)C1(Cl)SOC1=N | 79 ± 3 |
| C=NC(O)(O)[C@]1(N)OS[C@H]1Cl | 186 ± 3 |

Start: C/C(=N\C=N)[C@H]1CCO[C@H]1F

| product | barrier (kJ/mol) |
|---|---|
| C=C(/N=C\N)[C@H]1CCO[C@H]1F | 128 ± 3 |
| F[C@@H]1OCC[C@@H]1[C@H]1CNC=N1 | 312 ± 9 |
| C=C[C@H](/C(C)=N/C=N)[C@@H](O)F | 346 ± 3 |
| CC1=C\C(F)OCCN/C=N\1 | 365 ± 3 |

Start: CC1(CO)OCO1

| product | barrier (kJ/mol) |
|---|---|
| C=O.CC(=O)CO | 177 ± 1 |

Start: CCN([SiH3])CC

| product | barrier (kJ/mol) |
|---|---|
| C=C.CCN[SiH3] | 305 ± 2 |
| CCN1CC[SiH2]1.[H][H] | 325 ± 2 |
| C/C=N/CC.[SiH4] | 342 ± 2 |
| C.[CH2-]/[N+]([SiH3])=C\C | 358 ± 2 |

Start: C=C1C2O[B-]12[NH+](C)C(C)C#N

| product | barrier (kJ/mol) |
|---|---|
| C=C=CB([O-])[NH+](C)C(C)C#N | 38 ± 3 |

Start: CC1CC2C1[S+]2/C=C(/[O-])F

| product | barrier (kJ/mol) |
|---|---|
| CC1C=S(=CC(=O)F)=CC1 | 173 ± 9 |
| CC1CC(=[S+]/C=C(/[O-])F)C1 | 176 ± 9 |
| CC1C=C([SH+]/C=C(/[O-])F)C1 | 211 ± 3 |

Start: FN1OSOC2=C1ON2

| product | barrier (kJ/mol) |
|---|---|
| N=C1OSON(F)C1=O | 52 ± 9 |

Start: C#CO/C(C)=N/S

| product | barrier (kJ/mol) |
|---|---|
| C#CN(S)C(C)=O | 163 ± 2 |
| C=C=NS.C=C=O | 198 ± 2 |

Start: C=C(C)C1C[O+]1COC

| product | barrier (kJ/mol) |
|---|---|
| C=C(C)C1COC[O+]1C | 25 ± 2 |
| [CH2+]/C(C)=C\COCOC | 58 ± 2 |
| C=C(C)CCO/C=[O+]/C | 80 ± 2 |
| C=C(C)C/C=[O+]\COC | 147 ± 2 |
| COC/[O+]=C/C=C(C)C | 153 ± 2 |
| COC/[O+]=C\C=C(C)C | 162 ± 2 |
| C=C(C)C(C)O/C=[O+]/C | 183 ± 2 |
| C=C(C)/C(C)=[O+]/COC | 184 ± 2 |
| C/[O+]=C\O.C=CC(=C)C | 259 ± 2 |
| C=C(C)C1C[O+]1C.C=O | 261 ± 2 |

Start: C1=CC=CSN=1.O=C(Br)C1=COO1

| product | barrier (kJ/mol) |
|---|---|
| [O-]/C(Br)=C1/OOC1c1ccc[s+]n1 | -32 ± 9 |

Start: CS/C(O)=C(\C)OC=O

| product | barrier (kJ/mol) |
|---|---|
| CC(=C=O)OC=O.CS | 210 ± 3 |

Start: CC(C)/C(=C\Br)SNN

| product | barrier (kJ/mol) |
|---|---|
| CC(C)C(=S)CBr.N=N | 127 ± 3 |